Calculated start, saddle point and product (gas phase, no zero-point energy; machine-learned potential, ±1.9 kJ/mol)

CC(N)ON=C=O → CC(N)=O.N#CO

Reactant (Å):
C -0.30 -0.69 1.65
C -0.13 -0.50 0.17
N 1.23 -0.74 -0.24
O -0.47 0.88 -0.06
N -0.45 1.07 -1.46
C -0.50 2.23 -1.87
O -0.55 3.26 -2.42
H -1.30 -0.40 1.96
H 0.43 -0.08 2.18
H -0.14 -1.73 1.91
H -0.86 -1.09 -0.40
H 1.61 -1.54 0.24
H 1.30 -0.90 -1.23

Transition state (Å), 164 kJ/mol above it:
C -0.54 -0.66 1.48
C 0.19 -0.08 0.24
N 1.21 -0.94 -0.28
O 0.55 1.16 0.44
N 0.37 2.42 -1.20
C -0.51 1.69 -1.59
O -1.29 0.81 -1.77
H -1.37 -0.02 1.74
H 0.18 -0.72 2.29
H -0.90 -1.66 1.24
H -0.72 -0.04 -0.52
H 0.84 -1.74 -0.78
H 1.86 -0.43 -0.86

Product (Å), at -225 kJ/mol:
C -0.41 -1.17 1.87
C -0.31 -0.47 0.55
N 0.29 -1.13 -0.45
O -0.76 0.67 0.41
N 1.40 3.31 -2.07
C 0.61 2.47 -1.97
O -0.27 1.52 -1.92
H -1.35 -0.90 2.34
H 0.40 -0.82 2.51
H -0.34 -2.25 1.78
H -0.50 1.29 -0.96
H 0.68 -2.05 -0.31
H 0.43 -0.68 -1.34

Changing bonds at start, saddle and product (Å; atoms numbered as listed): C2–H11 1.09, 1.18, 2.33; O4–N5 1.41, 2.07, 4.21; O7–H11 4.80, 1.62, 1.02


CC(Br)CS → Br.CC1CS1 (loss of hydrogen bromide)

Reactant (Å):
C -1.42 0.41 -0.27
C 0.01 0.70 0.12
Br 0.15 0.76 2.08
C 1.03 -0.28 -0.43
S 0.77 -2.02 -0.03
H -2.09 1.16 0.13
H -1.50 0.42 -1.36
H -1.73 -0.57 0.09
H 0.30 1.70 -0.18
H 0.98 -0.23 -1.52
H 2.04 0.02 -0.14
H 1.02 -1.90 1.28

Transition state (Å), 217 kJ/mol above it:
C -1.39 0.32 -0.63
C 0.01 0.49 -0.21
Br 0.49 0.94 2.71
C 1.07 -0.42 -0.60
S 0.61 -1.72 0.61
H -2.04 0.43 0.24
H -1.62 1.17 -1.29
H -1.58 -0.62 -1.13
H 0.27 1.37 0.35
H 0.92 -0.88 -1.57
H 2.08 -0.05 -0.44
H 0.74 -0.87 1.72

Product (Å), at 49 kJ/mol:
C -1.50 0.07 -1.02
C -0.34 0.17 -0.06
Br 1.80 0.98 2.98
C 1.00 -0.27 -0.47
S 0.22 -1.37 0.75
H -2.44 0.00 -0.49
H -1.52 0.94 -1.66
H -1.39 -0.82 -1.64
H -0.37 1.00 0.63
H 1.10 -0.71 -1.46
H 1.86 0.27 -0.10
H 1.16 -0.12 2.29

Changing bonds at start, saddle and product (Å; atoms numbered as listed): C2–Br3 1.96, 3.00, 3.81; S5–H12 1.34, 1.40, 2.20; C2–S5 2.83, 2.43, 1.83; Br3–H12 2.92, 2.08, 1.45